Isomers, calculated energies in kJ/mol (electronic energies, gas phase; best shapes found; machine-learned potential, ±2 kJ/mol)

CC/N=C(\N)CO  0
CCNC(=N)CO  2
CC/N=C(\N)OC  5
CC/N=C(/N)CO  18
CCNC1(N)CO1  94